Calculated reactions, lowest barriers found (gas phase, electronic energies; relative to separate molecules; products apart, ions in contact; closed-shell steps only; machine-learned potential)

CC1OC=CO1.NN1CC1=S
→ C[C@@H]1OC[C@H](NN2CC2=S)O1: barrier 224 ± 3 kJ/mol   energy change -100 ± 3 kJ/mol

---

C=C(O)BCC.N#CCC(N)=S
→ CCBC(=O)CC(=N)CC(N)=S: barrier 113 ± 4 kJ/mol   energy change -50 ± 4 kJ/mol
→ CCBC(O)CNC(=S)CC#N: barrier 227 ± 4 kJ/mol   energy change -36 ± 4 kJ/mol

---

F/C(Br)=C\C=S.N[C@@H]1[C@@H]2CS[C@H]12
→ F[C@H](Br)/C=C/SN[C@@H]1[C@@H]2CS[C@@H]21: barrier 213 ± 4 kJ/mol   energy change -53 ± 4 kJ/mol

---

O=C1CCCCN1
→ OC1=NCCCC1: barrier 180 ± 2 kJ/mol   energy change 41 ± 2 kJ/mol
→ OC1=CCCCN1: barrier 283 ± 2 kJ/mol   energy change 93 ± 2 kJ/mol
→ C=CCCC(=N)O: barrier 344 ± 2 kJ/mol   energy change 108 ± 2 kJ/mol
→ N=CCCCC=O: barrier 363 ± 2 kJ/mol   energy change 129 ± 2 kJ/mol
→ C=CCCC(N)=O: barrier 392 ± 2 kJ/mol   energy change 60 ± 2 kJ/mol
→ CCCCN=C=O: barrier 439 ± 2 kJ/mol   energy change 52 ± 2 kJ/mol
→ CC1CCC(=O)N1: barrier 450 ± 2 kJ/mol   energy change -7 ± 2 kJ/mol
→ C=NC(=O)CCC: barrier 477 ± 2 kJ/mol   energy change 113 ± 2 kJ/mol

---

C[C@@]1(Cl)C=C[C@]1(C)CON
→ C/C(=C/C=C(\C)Cl)CON: barrier 133 ± 3 kJ/mol   energy change -43 ± 3 kJ/mol
→ C[C@]12CON[C@H]1C[C@@]2(C)Cl: barrier 196 ± 3 kJ/mol   energy change -95 ± 3 kJ/mol

---

NOCN1CCC(S)C1
→ N.SC12CCN(CO1)C2: barrier 278 ± 9 kJ/mol   energy change -116 ± 3 kJ/mol
→ NOCN1CC=CC1.S: barrier 291 ± 3 kJ/mol   energy change 87 ± 3 kJ/mol
→ NOCN1C=CCC1.S: barrier 297 ± 9 kJ/mol   energy change 61 ± 3 kJ/mol
→ NOC[NH+]1CC[C-](S)C1: barrier 311 ± 3 kJ/mol   energy change 240 ± 3 kJ/mol
→ CN(CCC=S)CON: barrier 328 ± 3 kJ/mol   energy change 70 ± 3 kJ/mol
→ C=[N+]1CCC(S)C1.[NH-]O: barrier 360 ± 9 kJ/mol   energy change 236 ± 9 kJ/mol
→ C=CC(S)CNCON: barrier 385 ± 9 kJ/mol   energy change 50 ± 3 kJ/mol

---

CNNCC(O)N(C)O
→ CN.CN(O)C(O)C=N: barrier 263 ± 9 kJ/mol   energy change -19 ± 3 kJ/mol
→ C=NC(O)CNNC.O: barrier 277 ± 3 kJ/mol   energy change -79 ± 3 kJ/mol
→ C/N=C(\O)CNNC.O: barrier 282 ± 3 kJ/mol   energy change -117 ± 3 kJ/mol

---

C=C/N=C(\Cl)Br.CNC#CC#N
→ C[NH+]1[C-]=C(C#N)CC1/N=C(\Cl)Br: barrier 91 ± 4 kJ/mol   energy change -21 ± 4 kJ/mol
→ C=CNC(Cl)(Br)C(=C=NC)C#N: barrier 104 ± 4 kJ/mol   energy change -124 ± 4 kJ/mol
→ C=C/N=C(/Br)N(C)C#CC#N.Cl: barrier 144 ± 4 kJ/mol   energy change -13 ± 4 kJ/mol

---

C=C(CSCC)C(N)F
→ C=C(C)C(N)F.CC=S: barrier 175 ± 3 kJ/mol   energy change 88 ± 3 kJ/mol
→ C=C([C]N)CSCC.F: barrier 178 ± 3 kJ/mol   energy change 209 ± 3 kJ/mol
→ C=C(C=N)CSCC.F: barrier 185 ± 3 kJ/mol   energy change 56 ± 3 kJ/mol
→ C=C.C=C(CS)C(N)F: barrier 338 ± 3 kJ/mol   energy change 111 ± 3 kJ/mol
→ C=CCSCC.N=CF: barrier 449 ± 3 kJ/mol   energy change 101 ± 3 kJ/mol

---

[BH2-]1[SH+]C2(CO2)C2CNC12
→ OCC1=[S+][BH2-][C@@H]2NC[C@H]12: barrier 154 ± 3 kJ/mol   energy change -63 ± 3 kJ/mol
→ CC(=O)[C@@H]1CN[C@@H]1BS: barrier 167 ± 3 kJ/mol   energy change -193 ± 3 kJ/mol
→ O=CC1[SH+][BH2-]C2NCC21: barrier 247 ± 9 kJ/mol   energy change -84 ± 3 kJ/mol
→ COC1=[S+][BH2-][C@@H]2NC[C@H]12: barrier 253 ± 3 kJ/mol   energy change -85 ± 3 kJ/mol

---

O=C=N[C@@H]1C[C@H](F)NS1
→ O=C(F)/N=C\C/C=[NH+]\[S-]: barrier 140 ± 3 kJ/mol   energy change 79 ± 3 kJ/mol
→ F.O=C=NC1CC=NS1: barrier 180 ± 3 kJ/mol   energy change 19 ± 3 kJ/mol
→ F.O=C=NC1C=CNS1: barrier 197 ± 3 kJ/mol   energy change 60 ± 3 kJ/mol
→ O=C1N=CCC(F)NS1: barrier 214 ± 3 kJ/mol   energy change 31 ± 3 kJ/mol
→ FC1C=CSN1.N#CO: barrier 228 ± 3 kJ/mol   energy change 164 ± 3 kJ/mol
→ OC1=N[C@@H]2C[C@H](F)N1S2: barrier 234 ± 3 kJ/mol   energy change 66 ± 3 kJ/mol
→ FC1C=CSN1.N=C=O: barrier 250 ± 3 kJ/mol   energy change 61 ± 3 kJ/mol
→ O=CN1C2CC(F)N=S21: barrier 264 ± 3 kJ/mol   energy change 193 ± 3 kJ/mol